[1,2] shift of a group, calculated (gas phase, electronic energies; closed-shell steps only; from a machine-learned potential)

barrier, reaction energy in kcal/mol
CSC(=S)C#N → [C-]#[N+]C(=S)SC: 56.5 ± 0.4, 20.7 ± 0.4
CC(O)(S)C#CF → C/C(O)=C(\S)[C]F: 38.1 ± 0.5, -0.1 ± 0.5
C#CC1(Cl)CCOCS1 → C#C[C-]1CCOC[S+]1Cl: 35.8 ± 0.6, 24.0 ± 0.6
CSC(C)([SiH3])SC → CS[S+](C)[C-](C)[SiH3]: 62.3 ± 2.1, 32.5 ± 0.5
C=CC(OC#N)[N+](=O)[O-] → C=CC(OC#N)ON=O: 57.0 ± 0.6, -6.9 ± 0.6
C/C=C(/C)[C@@](N)(F)[C@H](S)Cl → C/C=C(/C)C(N)(F)[CH-][SH+]Cl: 46.4 ± 0.7, 32.0 ± 0.7